Hydrogen shift: 6 computed examples (gas phase, no zero-point energy; closed-shell steps only)

(barrier, reaction energy; kcal/mol)
- CC1=C=C(F)[C@@H](O)[C@H](C)N1 → CC1=[C-]C(F)=C(O)C(C)[NH2+]1: 54.4 ± 0.7, 26.6 ± 0.7
- C[C@@H](S)[C@@H]1C=NC(=C=S)C1 → C[C@@H](S)C1=C[N-][C@H](C#[S+])C1: 77.2 ± 0.7, 45.8 ± 2.1
- Cc1ccc(C(Br)C[O-])cc1 → Cc1[c-]cc(C(Br)CO)cc1: 71.4 ± 0.8, 26.1 ± 0.8
- O/C=C1\NCC(CO)N1 → O/C=C1\[N-]CC(CO)[NH2+]1: 72.2 ± 0.6, 39.5 ± 0.7
- [O-]CC(Br)c1ccncc1 → OCC(Br)c1c[c-]ncc1: 69.1 ± 0.7, 33.5 ± 0.7
- CN1C=C=C(N)CCC1 → C[NH+]1C=[C-]C(N)=CCC1: 44.5 ± 0.7, 32.6 ± 0.6